Isomers, calculated energies in kcal/mol (electronic energies, gas phase; best shapes found; from a machine-learned potential)

CNC(NC)C(N)=O < CNCN(C)C(=N)O < CNC(NC)C(=N)O < CN[C@H]1N(C)[C@@]1(N)O
0.0, 10.2 ± 0.6, 16.3 ± 0.6, 33.5 ± 0.6

C/C=C\C=C\CO < C/C=C/C=C\CO < C[C@@H]1[C@@H]2CO[C@H]1C2 < C[C@H]1C=C[C@H]1CO < C[C@H]1C[C@H]2OC[C@@H]12
0.0, 0.4 ± 0.3, 5.7 ± 0.3, 12.3 ± 0.3, 18.4 ± 0.3

CP1C=C(CCl)CC1 < C[C@]12CCP(C1)[C@@H]2Cl < C=C1CCP(C)C1Cl < C=PCC/C(C)=C/Cl
0.0, 1.2 ± 0.6, 3.2 ± 0.6, 25.4 ± 0.6

O=C(P)C1=COC=CN1 < C1=COC=C(C2OP2)N1 < [O-]C(=P)C1=[NH+]C=COC1
0.0, 11.9 ± 0.6, 12.1 ± 0.6